Dissociation: 4 computed examples (gas phase, electronic energies; products in contact; closed-shell steps only; from a machine-learned potential)

barrier, reaction energy in kJ/mol
C=C(NON)C1(C)CO1 | C=C([NH-])C1(C)CO1.[NH2+]=O | 84 ± 9 | 54 ± 9
CCN(CC)OCS | C=[SH+].CCN([O-])CC | 215 ± 9 | 204 ± 9
CCC(C)(N)Br | CCC(C)=[NH2+].[Br-] | 71 ± 2 | 28 ± 2
S=C(Cl)OC1CO1 | [O-]C1CO1.[S+]#CCl | 349 ± 9 | 348 ± 9